Lowest calculated barriers found (gas phase, electronic energies; relative to separate molecules; products apart, ions in contact; closed-shell steps only; from a machine-learned potential)

Reactions of CC(=S)N(C)C.FCC1CN1

| product | barrier (kcal/mol) | reaction energy (kcal/mol) |
|---|---|---|
| CN(C)[C@](C)(S)[C@]1(CF)CN1 | 64.9 ± 0.8 | -7.1 ± 0.8 |

Reactions of C#CC(=O)C(C)(Br)C(C)=O

| product | barrier (kcal/mol) | reaction energy (kcal/mol) |
|---|---|---|
| C/C(Br)=C(\C)OC=C=C=O | 43.7 ± 0.7 | 11.0 ± 0.7 |
| Br.C#CC(=O)C(=C)C(C)=O | 57.2 ± 0.8 | 17.9 ± 0.7 |
| CC(=O)C1(Br)CC=CC1=O | 76.5 ± 2.1 | -38.7 ± 0.7 |
| CC1(Br)C(=O)CC=C=C1O | 96.5 ± 0.8 | 10.6 ± 0.7 |

Reactions of CC=C=C(CC)[SiH2]C

| product | barrier (kcal/mol) | reaction energy (kcal/mol) |
|---|---|---|
| C=C.CCC#C[SiH2]C | 55.7 ± 0.6 | 21.2 ± 0.6 |
| C=CC#CCC.C[SiH3] | 74.5 ± 0.6 | 33.2 ± 0.6 |

Reactions of CNN/C=N/O.N=C(O)CCS

| product | barrier (kcal/mol) | reaction energy (kcal/mol) |
|---|---|---|
| CNN[C@H](N=O)[C@](N)(O)CCS | 36.9 ± 0.8 | 12.9 ± 0.8 |
| CNN[C@H](N=O)[C@@](N)(O)CCS | 41.7 ± 0.8 | 13.2 ± 0.8 |
| CNN[C@H](N=O)N[C@H](O)CCS | 51.4 ± 0.8 | 16.4 ± 0.8 |

Reactions of CC(C)(O)NC=S

| product | barrier (kcal/mol) | reaction energy (kcal/mol) |
|---|---|---|
| CC(C)=O.N=CS | 31.0 ± 0.5 | 22.7 ± 0.5 |
| CC(C)(O)/N=C/S | 40.0 ± 0.5 | 11.1 ± 0.5 |
| CC(C)=NC=S.O | 52.2 ± 0.5 | 22.2 ± 0.5 |
| C=C(C)O.N=CS | 53.3 ± 0.5 | 33.7 ± 0.5 |
| CC(C)=O.NC=S | 57.4 ± 0.5 | 11.6 ± 0.5 |
| CC(C)(O)SC=N | 60.3 ± 0.5 | 8.0 ± 0.5 |

Reactions of CN[C@H]1CC[C@H](C)NN1

| product | barrier (kcal/mol) | reaction energy (kcal/mol) |
|---|---|---|
| C[NH2+][C@H]1CC[C@H](C)N[N-]1 | 58.1 ± 0.6 | 52.2 ± 0.6 |
| CN[C-]1CCC(C)[NH2+]N1 | 73.2 ± 0.6 | 71.6 ± 0.6 |
| CC1CC=CNN1.CN | 74.3 ± 0.7 | 17.1 ± 0.6 |

Reactions of CONCC(C)([SiH3])S

| product | barrier (kcal/mol) | reaction energy (kcal/mol) |
|---|---|---|
| CC(=[SH+])CN[SiH3].C[O-] | 47.8 ± 0.6 | 36.2 ± 2.1 |
| CC([SiH3])(S)C=N.CO | 57.7 ± 0.6 | -21.7 ± 0.6 |
| CONCC(C)[SiH2]S | 60.8 ± 0.6 | -25.8 ± 0.6 |
| C=C([SiH3])CNOC.S | 70.2 ± 0.6 | 20.0 ± 0.6 |

Reactions of FC1=CCOC1.NC/C=N\F

| product | barrier (kcal/mol) | reaction energy (kcal/mol) |
|---|---|---|
| NC[C@H](NF)[C@@H]1COC=C1F | 39.1 ± 0.8 | -12.5 ± 0.8 |
| NC[C@H](NF)[C@@]1(F)C=COC1 | 41.0 ± 0.8 | -24.2 ± 0.8 |
| NCCN(F)C1COC=C1F | 42.1 ± 0.9 | -10.0 ± 0.8 |